Calculated start, saddle point and product (gas phase, no zero-point energy; machine-learned potential, ±0.6 kcal/mol)

C#CC/C=C/[N+](=O)[O-] → [O-][N+]1=CC2CC2=CO1

Start (Å)
C 0.48 0.02 0.24
C 0.73 -1.17 -0.28
N 1.26 -2.25 0.55
O 1.52 -2.02 1.72
O 1.41 -3.33 -0.01
C -0.06 1.15 -0.59
C -1.34 1.63 -0.06
C -2.39 2.01 0.39
H 0.67 0.19 1.29
H 0.58 -1.48 -1.30
H 0.66 1.97 -0.58
H -0.19 0.84 -1.62
H -3.31 2.35 0.78

Saddle point (Å), 54.4 kcal/mol above the start
C 0.11 -0.35 -0.93
C 1.15 -0.64 -0.03
N 0.76 -1.12 1.17
O 1.55 -1.39 2.08
O -0.54 -1.15 1.38
C -0.14 0.99 -1.49
C -0.90 1.00 -0.22
C -1.25 0.52 0.89
H -0.67 -1.08 -1.07
H 2.15 -0.24 -0.07
H -0.75 1.05 -2.38
H 0.69 1.68 -1.49
H -1.83 0.64 1.78

Product (Å), 18.6 kcal/mol from the start
C 0.05 -0.38 -0.96
C 1.12 -0.71 -0.01
N 0.83 -0.93 1.25
O 1.52 -1.29 2.17
O -0.61 -0.70 1.68
C -0.31 1.07 -1.40
C -1.00 0.39 -0.30
C -1.16 0.36 1.01
H -0.21 -1.14 -1.69
H 2.16 -0.86 -0.25
H -0.78 1.12 -2.37
H 0.36 1.88 -1.15
H -1.65 1.08 1.65

Bond lengths, start to saddle to product (Å; atoms in order): C1–C7 2.45, 1.83, 1.46; O5–C8 6.56, 1.88, 1.37